Loss of ethanol, calculated barrier and reaction energy (electronic energies, gas phase; products apart; closed-shell steps only)

(barrier, reaction energy; kcal/mol)
C=NC(O)(CCO)OC | C=NC(=O)OC.CCO | 82.2 ± 0.6 | -1.2 ± 0.6
CCONCSCNS | CCO.N=CSCNS | 61.1 ± 0.6 | -23.6 ± 0.6
CCO/C(O)=C/N(C)CO | CCO.CN(C=C=O)CO | 42.6 ± 0.7 | 20.9 ± 0.7
CCOC(C)(C)C=O | C=C(C)C=O.CCO | 68.8 ± 0.3 | 14.2 ± 0.3